Computed activation energies (gas phase, no zero-point energy; ±0.5 kcal/mol)

# BC(N)CC(=C)C
  CC1C[BH-]2[NH2+]C2C1   barrier 10 kcal/mol
  C=C(C)[C@@H]1[BH2-][C@H]1[NH3+]   barrier 53 kcal/mol
  B[C@@H]1C[C@H](C)CN1   barrier 100 kcal/mol

---

# C[Si]1(CN)CN1N
  C[SiH](/C=N/N)CN   barrier 53 kcal/mol
  C[Si](C)(CN)N=N   barrier 57 kcal/mol
  C[Si]1(CN)C=N1.N   barrier 60 kcal/mol  (loss of ammonia)